Computed reactant, transition state and product (gas phase, no zero-point energy; machine-learned potential, ±0.6 kcal/mol)

C=CS(C)=O.C=[O+]C → C=C(COC)[S+](C)O (addition)

Start (Å)
C 0.33 -0.39 -1.34
C -1.00 -0.41 -1.14
S 1.11 0.97 -2.21
C 2.43 1.25 -1.02
O 1.73 0.32 -3.38
H 0.96 -1.26 -1.20
H -1.61 0.44 -1.41
H -1.50 -1.31 -0.82
H 2.95 0.32 -0.82
H 3.10 1.96 -1.50
H 2.02 1.71 -0.11
C -0.30 0.06 1.31
O -0.77 -0.93 1.91
C -2.21 -1.02 2.19
H -0.92 0.93 1.10
H 0.77 0.07 1.18
H -2.29 -1.26 3.24
H -2.67 -0.06 1.96
H -2.58 -1.82 1.57

Saddle point (Å), 40.2 kcal/mol above the start
C 0.21 -0.35 -1.30
C -1.10 -0.43 -0.99
S 0.96 1.03 -2.22
C 2.10 1.68 -1.01
O 1.75 -0.10 -2.95
H 1.28 -0.87 -2.11
H -1.80 0.39 -1.10
H -1.50 -1.40 -0.72
H 2.58 0.85 -0.51
H 2.84 2.27 -1.56
H 1.56 2.33 -0.32
C -0.08 -0.26 1.23
O -0.62 -1.26 1.79
C -2.02 -1.17 2.19
H -0.57 0.71 1.24
H 0.97 -0.37 1.01
H -2.08 -1.64 3.17
H -2.33 -0.13 2.23
H -2.59 -1.73 1.46

Product (Å), -43.3 kcal/mol from the start
C -0.34 -0.07 -0.83
C -1.59 -0.05 -1.30
S 0.70 1.13 -1.56
C 1.42 1.99 -0.18
O 1.94 0.35 -2.19
H 2.44 -0.17 -1.54
H -1.91 0.65 -2.07
H -2.32 -0.75 -0.90
H 1.94 1.30 0.48
H 2.11 2.72 -0.60
H 0.61 2.49 0.34
C 0.19 -1.05 0.21
O -0.83 -1.86 0.69
C -1.48 -1.32 1.84
H 0.69 -0.51 1.02
H 0.93 -1.70 -0.28
H -0.77 -1.22 2.66
H -1.93 -0.35 1.62
H -2.26 -2.03 2.11

Bond lengths, start to saddle to product (Å; atoms in order): C1-H6 1.09, 1.44, 2.88; C1-C12 2.76, 2.54, 1.52; O5-H6 2.80, 1.24, 0.97